Reactions found by calculation (gas phase, no zero-point energy; products apart; closed-shell steps only; from a machine-learned potential)

reactant: CC[C@@H:1]1[C@@H:2](C)[CH2:3][C:4]1(C)C
product: CC[CH:1]=[C:4](C)C.C[CH:2]=[CH2:3]
bonds: broken C1–C2, C3–C4
reaction energy: +0.97 ± 0.02 eV
barrier: 3.03 ± 0.09 eV